Loss of hydrogen fluoride, calculated (gas phase, no zero-point energy; products apart; closed-shell steps only)

barrier, reaction energy in kcal/mol
CC[C@H](C)N(O)[C@@H](O)F | CCC(C)N(O)C=O.F | 30.0 ± 0.6 | 0.3 ± 0.6
C=NC(C)(N)F | C=NC(=C)N.F | 35.3 ± 0.5 | 19.8 ± 0.4
CCC1=C(C)CC(O)(F)C1 | CCC1=C(C)CC(=O)C1.F | 40.0 ± 0.7 | 7.3 ± 0.7
N#CC(O)(F)CCO | F.N#CC(=O)CCO | 45.6 ± 0.6 | 9.2 ± 0.6
CC(O)(F)C#N | CC(=O)C#N.F | 47.1 ± 0.4 | 9.0 ± 0.4
N#Cc1ccc(CC(O)(F)C#N)cc1 | F.N#CC(=O)Cc1ccc(C#N)cc1 | 47.4 ± 1.0 | 9.8 ± 1.0
N#CC(O)(F)CO | F.N#CC(=O)CO | 50.4 ± 0.5 | 9.9 ± 0.5
C=C(C)C(C)(F)SP | C=C(C)C(=C)SP.F | 59.7 ± 0.6 | 13.4 ± 0.6
CC#CC(C)(F)C(C)C | C=C=C=C(C)C(C)C.F | 66.7 ± 0.7 | 23.1 ± 0.7
N#CC(O)(Cl)CC(F)F | F.N#CC(O)(Cl)/C=C/F | 70.0 ± 0.6 | 22.7 ± 0.6
N#CC(O)COC(F)(F)F | F.N#CC1COC(F)(F)O1 | 72.9 ± 0.7 | 5.7 ± 0.7
N#CCC(=O)/C=C/CF | C=C=CC(=O)CC#N.F | 75.7 ± 0.7 | 21.0 ± 0.6
CS[C@]12CN1O[C@H](O)[C@H]2F | CSC12C=C(O)ON1C2.F | 76.2 ± 0.7 | 11.7 ± 0.7
N#CC(O)CC(F)(F)F | F.N#CC(O)C=C(F)F | 76.3 ± 0.6 | 31.8 ± 0.6
N#CCCC(=O)/C=C/C(F)F | F.N#CCCC(=O)C=C=CF | 84.4 ± 0.8 | 36.5 ± 0.8
CC(=O)/C=C/C(F)(F)F | CC(=O)C=C=C(F)F.F | 85.2 ± 0.7 | 46.6 ± 0.6